[3,3] sigmatropic shift, calculated reaction energy and barrier (electronic energies, gas phase; closed-shell steps only)

reaction energy, barrier in kcal/mol
C=CC(C)(O)C(S)=C=O>>C/C(O)=C/COC#CS  +34.1 ± 0.6  48.4 ± 0.6
C#CCC1C=CNC=C1>>C=C=CC1C=CC=CN1  +1.5 ± 0.6  40.7 ± 0.7
C=C(C)/C(=C/O)OC=O>>CC(=C=CO)COC=O  +15.8 ± 0.4  54.8 ± 0.4
CC1N=CCOC1=C=O>>C=CN1C(=O)C(=O)C1C  -24.4 ± 0.6  33.2 ± 0.7
C=CC(C)SC=O>>C/C=C/COC=S  +9.7 ± 0.5  41.5 ± 0.5
C=C=NC(=C=S)CN>>N#CCSC#CCN  -13.7 ± 0.6  16.8 ± 0.6
C=CC#CC#CSC1C=C1>>C=CC#CC(=C=S)C1C=C1  -10.2 ± 0.7  20.9 ± 0.7
C#C[C@](F)(CC)[C@H](C)C=C>>C/C=C/CC=C=C(F)CC  -0.1 ± 0.7  34.9 ± 0.7
C=NN1CNCS1>>[S-]C[NH+]1CN=NC1  +18.2 ± 0.5  50.4 ± 0.5
COC(=O)[C@H](C)[C@H]1C=C1C>>C/C=C(\OC)OC1(C)C=C1  +38.0 ± 0.4  56.3 ± 0.4
C[C@]1(F)N=CS[C@@H]1C=O>>C/C(F)=N/C1OC=CS1  +14.6 ± 0.6  59.8 ± 0.7
C/C(=C/F)C(=O)OC=N>>CC(=C=O)C(F)NC=O  -5.0 ± 0.6  30.0 ± 0.6